Calculated reaction path (gas phase, electronic energies; ±0.7 kcal/mol)

CC(CN)OC(=O)C(=O)Cl → C[C@H]1CN[C@@](O)(C(=O)Cl)O1

18
reactant, positions in Å
C 0.80 -2.00 -0.48
C 0.57 -0.62 0.08
C 1.32 0.45 -0.69
N 0.97 1.78 -0.20
O -0.84 -0.35 -0.05
C -1.40 0.35 0.93
O -0.91 0.67 1.98
C -2.84 0.70 0.53
O -3.34 0.42 -0.51
Cl -3.69 1.58 1.79
H 1.85 -2.27 -0.39
H 0.51 -2.05 -1.53
H 0.22 -2.74 0.08
H 0.83 -0.57 1.14
H 2.39 0.22 -0.62
H 1.04 0.39 -1.74
H 1.40 2.49 -0.76
H 1.28 1.91 0.75

18
transition state, 35 kcal/mol above the reactant
C 0.69 -2.28 -0.15
C 0.60 -0.86 0.34
C 1.15 0.19 -0.62
N 0.44 1.40 -0.20
O -0.78 -0.48 0.45
C -0.80 0.92 0.59
O -0.48 1.46 1.76
C -2.09 1.44 -0.04
O -2.13 2.18 -0.97
Cl -3.52 0.90 0.81
H 1.73 -2.57 -0.27
H 0.18 -2.38 -1.11
H 0.22 -2.95 0.57
H 1.07 -0.75 1.32
H 2.23 0.33 -0.54
H 0.89 -0.06 -1.65
H 0.21 2.06 -0.94
H 0.54 1.81 0.95

18
product, 0 kcal/mol relative to the reactant
C 0.59 -2.24 -0.25
C 0.74 -0.84 0.28
C 1.08 0.22 -0.74
N 0.58 1.41 -0.04
O -0.53 -0.39 0.79
C -0.63 1.00 0.62
O -0.83 1.69 1.79
C -1.89 1.26 -0.24
O -1.87 1.75 -1.32
Cl -3.38 0.73 0.51
H 1.54 -2.60 -0.63
H -0.15 -2.27 -1.05
H 0.26 -2.91 0.55
H 1.47 -0.81 1.10
H 2.15 0.30 -0.92
H 0.56 0.03 -1.68
H 0.41 2.19 -0.66
H 0.04 1.83 2.18

Bond lengths, start to saddle to product (Å; atoms in order): N4-H18 1.01, 1.23, 2.32; N4-C6 2.98, 1.54, 1.44; O7-H18 2.80, 1.35, 0.96


C#C[Si](C)(N=O)C(C)=C=N → C=C1[C@](C)(C#N)[Si@@]1(C)N=O

18
reactant, positions in Å
C -0.13 3.04 -1.05
C 0.15 1.98 -0.53
Si 0.63 0.39 0.22
C 0.87 0.49 2.04
N 2.26 -0.12 -0.48
O 2.60 0.44 -1.52
C -0.53 -0.94 -0.30
C -0.93 -1.12 -1.75
C -0.97 -1.72 0.66
N -1.26 -2.51 1.55
H -0.37 3.97 -1.50
H -0.07 0.70 2.55
H 1.27 -0.45 2.42
H 1.57 1.29 2.29
H -1.73 -1.86 -1.84
H -1.29 -0.18 -2.17
H -0.08 -1.46 -2.34
H -2.11 -2.30 2.07

18
transition state, 39 kcal/mol above the reactant
C -1.49 1.95 0.17
C -0.30 1.58 -0.06
Si 0.85 0.18 0.21
C 1.65 0.22 1.87
N 2.17 0.02 -1.06
O 2.07 0.77 -2.02
C -0.39 -1.10 -0.20
C -0.44 -1.70 -1.59
C -1.54 -0.87 0.46
N -2.48 -0.35 0.99
H -2.03 2.87 0.29
H 0.89 0.16 2.65
H 2.34 -0.61 1.98
H 2.20 1.15 2.01
H -1.31 -2.35 -1.69
H -0.52 -0.92 -2.36
H 0.45 -2.29 -1.80
H -2.23 0.92 0.47

18
product, -1 kcal/mol relative to the reactant
C -1.53 1.81 -0.43
C -0.60 0.93 -0.12
Si 1.01 0.28 0.35
C 1.69 0.18 2.06
N 2.37 0.20 -0.89
O 2.06 0.55 -2.02
C -0.56 -0.61 -0.18
C -0.73 -1.26 -1.55
C -1.27 -1.26 0.89
N -1.81 -1.77 1.79
H -1.34 2.88 -0.37
H 0.87 0.01 2.76
H 2.39 -0.65 2.14
H 2.20 1.10 2.34
H -1.77 -1.19 -1.88
H -0.11 -0.75 -2.28
H -0.45 -2.31 -1.52
H -2.52 1.51 -0.76

Changing bonds at start, saddle and product (Å; atoms numbered as listed): N10-H18 1.02, 1.39, 4.21; C1-H18 6.50, 1.31, 1.08; C2-C7 3.00, 2.68, 1.54


C=C(C)NNC(=C)O → CC(=N)CCC(=N)O ([3,3] sigmatropic shift)

18
reactant, positions in Å
C 0.78 -1.27 -0.63
C 1.20 -0.08 -0.17
C 2.63 0.26 0.10
N 0.31 0.96 0.18
N -0.99 0.93 -0.35
C -1.92 0.23 0.46
C -2.99 -0.39 -0.03
O -1.67 0.33 1.78
H 1.51 -2.04 -0.83
H -0.26 -1.50 -0.77
H 2.78 0.50 1.15
H 3.27 -0.58 -0.16
H 2.94 1.13 -0.49
H 0.72 1.88 0.03
H -1.00 0.58 -1.30
H -3.71 -0.82 0.64
H -3.15 -0.43 -1.10
H -0.77 0.68 1.85

18
transition state, 26 kcal/mol above the reactant
C 0.46 -1.35 0.40
C 1.08 -0.14 0.26
C 1.99 0.16 -0.90
N 0.66 0.85 1.10
N -0.92 1.49 0.29
C -1.70 0.40 0.37
C -1.74 -0.59 -0.57
O -2.29 0.19 1.57
H 0.69 -2.17 -0.27
H -0.11 -1.56 1.29
H 2.92 0.62 -0.55
H 2.24 -0.74 -1.46
H 1.52 0.87 -1.59
H 1.17 1.71 0.93
H -0.59 1.58 -0.67
H -2.39 -1.44 -0.44
H -1.30 -0.42 -1.54
H -2.01 0.91 2.14

18
product, -39 kcal/mol relative to the reactant
C -0.01 -1.21 0.35
C 1.16 -0.28 0.49
C 1.86 0.14 -0.78
N 1.49 0.10 1.66
N -1.62 1.84 -0.31
C -1.67 0.66 0.14
C -1.16 -0.61 -0.48
O -2.24 0.42 1.34
H 0.32 -2.13 -0.15
H -0.36 -1.46 1.34
H 2.74 0.75 -0.56
H 2.17 -0.74 -1.35
H 1.20 0.72 -1.41
H 2.30 0.73 1.62
H -1.17 1.87 -1.22
H -1.98 -1.33 -0.51
H -0.85 -0.41 -1.50
H -2.49 1.28 1.69

Changing bonds at start, saddle and product (Å; atoms numbered as listed): N4-N5 1.40, 1.89, 4.07; C1-C7 3.91, 2.52, 1.54